Calculated reaction energies (gas phase, no zero-point energy; products apart; ±2 kJ/mol)

From N[C@@]1(O)C(=S)O[C@H]1O
- N/C(O)=C\O.O=C=S: energy change -33 kJ/mol  (retro-[2+2] cycloaddition)
- N=C1C(=S)OC1O.O: energy change 86 kJ/mol  (loss of water)
From C=C(O)C(=O)C(O)P
- O=C1C[C@@]1(O)[C@H](O)P: energy change 146 kJ/mol
- C=C(O)C(=O)C=P.O: energy change 42 kJ/mol  (loss of water)
- C[C@@]1(O)P[C@H](O)C1=O: energy change -15 kJ/mol
- CC(O)=C=O.O=CP: energy change 160 kJ/mol
- C[C@@]1(O)O[C@H](P)C1=O: energy change 37 kJ/mol
- CC(=O)C(=O)C(O)P: energy change -17 kJ/mol  ([1,3] hydrogen shift)
- C=C=O.O=CC(O)P: energy change 100 kJ/mol  (loss of ketene)
From C#CS/C=C(/C)Br
- C=C(Br)C1SC1=C: energy change -39 kJ/mol
- Br.C#CSC=C=C: energy change 148 kJ/mol  (loss of hydrogen bromide)